Computed activation energies (electronic energies, gas phase; relative to separate molecules; closed-shell steps only)

reactant: C=CC(C(=O)O)[NH:1][CH2:2][Cl:3]
product: C=CC(C(=O)O)[N:1]=[CH2:2].[ClH:3]
bonds: broken N1–H4, C2–Cl3; formed Cl3–H4
barrier: 29.6 ± 0.6 kcal/mol

reactant: O=[C:2]([CH:1](C=[CH2:4])NCCl)[OH:3]
product: ClCN/[CH:1]=C/[CH3:4].O=[C:2]=[O:3]
bonds: broken C1–C2, O3–H5; formed C4–H5
barrier: 43.7 ± 0.6 kcal/mol

reactant: O=[C:2]([CH:1](C=[CH2:4])NCCl)[OH:3]
product: ClCN/[CH:1]=C\[CH3:4].O=[C:2]=[O:3]
bonds: broken C1–C2, O3–H5; formed C4–H5
barrier: 44.3 ± 0.6 kcal/mol

reactant: O=C(C(NCCl)[CH:2]=[CH2:3])[OH:1]
product: O=C1C(NCCl)[CH2:2][CH2:3][O:1]1
bonds: broken O1–H4; formed O1–C3, C2–H4
barrier: 75.0 ± 0.6 kcal/mol

reactant: C[C:1](O)=C=[O+:2][C:4](C)(C)[CH3:3]
product: C[C:1](O)(C#[O+:2])[CH2:3][CH:4](C)C
bonds: broken O2–C4, C3–H5; formed C1–C3, C4–H5
barrier: 22.5 ± 0.4 kcal/mol

reactant: CC(O)=[C:1]=[O+]C(C)(C)[CH3:2]
product: CC(=[OH+])[CH:1]1OC(C)(C)[CH2:2]1
bonds: broken C2–H3; formed C1–C2, C1–H3
barrier: 34.2 ± 0.4 kcal/mol

reactant: CC(=[C:1]=[O+]C(C)(C)C)[OH:2]
product: CC(/[CH:1]=[O+]\C(C)(C)C)=[O:2]
bonds: broken O2–H3; formed C1–H3
barrier: 41.8 ± 0.5 kcal/mol

reactant: CC(C)(C)[O+]=C=[C:1]([CH3:2])[OH:3]
product: CC(C)(C)[O+]=C=[C:1]=[CH2:2].[OH2:3]
bonds: broken C1–O3, C2–H4; formed O3–H4
barrier: 75.5 ± 0.6 kcal/mol

reactant: C[C@]12N[C@H]1[CH:4]=[CH:3]2.OC(/C=[CH:2]/O)=[CH2:1]
product: C[C@]12N[C@H]1[C@@H:4]1[CH2:1]C(O)=C[C@H:2](O)[C@H:3]21
bonds: formed C1–C4, C2–C3
barrier: 17.7 ± 0.9 kcal/mol

reactant: C[C@@]12C=C[C@@H]1N2.O/C=C/C(=[CH2:1])[OH:2]
product: C[C@@]12C=C[C@@H]1N2.O/C=C/C([CH3:1])=[O:2]
bonds: broken O2–H3; formed C1–H3
barrier: 53.3 ± 0.9 kcal/mol

reactant: CSC(N[C:2]#[C:3]C)C(=O)[OH:1]
product: CSC1N/[C:2](=[CH:3]\C)[O:1]C1=O
bonds: broken O1–H4; formed O1–C2, C3–H4
barrier: 35.0 ± 0.7 kcal/mol

reactant: CSC([NH:1]C#[C:4]C)[C:2](O)=[O:3]
product: CSC1[N:1]=C=[C:4](C)[C:2]1(O)[OH:3]
bonds: broken N1–H5; formed C2–C4, O3–H5
barrier: 65.8 ± 0.7 kcal/mol

reactant: CC#CN[CH:1](SC)C(O)=[O:2]
product: CC#CN[C:1](SC)=C(O)[OH:2]
bonds: broken C1–H3; formed O2–H3
barrier: 73.0 ± 0.7 kcal/mol

reactant: CSC([NH:1]C#[C:4]C)[C:2](O)=[O:3]
product: CS[C@H]1[N:1]=C=[C:4](C)[O:3][C@H:2]1O
bonds: broken N1–H5; formed C2–H5, O3–C4
barrier: 88.7 ± 0.7 kcal/mol

reactant: CC1(C)C/C(=[CH:1]\C)[S:4][CH2:3][CH2:2]1
product: CC(C)(CC([CH2:1]C)=[S:4])[CH:2]=[CH2:3]
bonds: broken C2–H5, C3–S4; formed C1–H5
barrier: 62.5 ± 0.7 kcal/mol

reactant: C/C=[C:1]1\CC(C)(C)C[CH2:2][S:3]1
product: C/C=[CH:1]\CC(C)(C)C[CH:2]=[S:3]
bonds: broken C1–S3, C2–H4; formed C1–H4
barrier: 89.0 ± 2.1 kcal/mol

reactant: CC1(C)C/[C:2](=[CH:1]\C)SC[CH2:3]1
product: CC1(C)C[C@@:2]2([CH2:1]C)SC[C@@H:3]12
bonds: broken C3–H4; formed C1–H4, C2–C3
barrier: 104.8 ± 0.7 kcal/mol

reactant: CC1([CH3:3])CCS/[C:2](=[CH:1]/C)C1
product: C[C@@]12CCS[C@H:2](C1)[C@@H:1](C)[CH2:3]2
bonds: broken C3–H4; formed C1–C3, C2–H4
barrier: 115.3 ± 0.7 kcal/mol

reactant: O=C(O)C(C1CC1)[NH:1][N+](=O)[O-:2]
product: O=C(O)C(C1CC1)/[N:1]=[N+](\[O-])[OH:2]
bonds: broken N1–H3; formed O2–H3
barrier: 41.3 ± 0.8 kcal/mol

reactant: O=C(O)[CH:2](C1CC1)[NH:1][N+:3](=O)[O-:4]
product: O=C(O)[C:2](C1CC1)=[NH:1].O=[N:3][OH:4]
bonds: broken N1–N3, C2–H5; formed O4–H5
barrier: 47.8 ± 0.8 kcal/mol

reactant: O=[C:3](O)[CH:2](C1CC1)[NH:1][N+:4](=O)[O-:5]
product: C1CC1[CH:2]=[NH:1].O=[C:3](O)[O:5][N:4]=O
bonds: broken N1–N4, C2–C3; formed C3–O5
barrier: 73.9 ± 0.8 kcal/mol

reactant: O=C(O)C(N[N+](=[O:1])[O-:2])[CH:3]1C[CH2:4]1
product: O=C(O)[C@@H]1NN2[O:1][C@H:3]1C[CH2:4][O:2]2
bonds: broken C3–C4; formed O1–C3, O2–C4
barrier: 74.5 ± 2.1 kcal/mol

reactant: O=C(O)[CH:2]([NH:1][N+](=O)[O-:3])[CH:4]1C[CH2:5]1
product: O=C(O)/[CH:2]=[CH:4]/C[CH2:5][O:3][N+]([O-])=[NH:1]
bonds: broken N1–C2, C4–C5; formed O3–C5
barrier: 75.4 ± 1.0 kcal/mol

reactant: NCC1=CC(=O)C=C[C:2]1=[O:1].[NH3:3]
product: NCC1=CC(=O)C=C[C:2]1([OH:1])[NH2:3]
bonds: broken N3–H4; formed O1–H4, C2–N3
barrier: 37.6 ± 0.8 kcal/mol

reactant: NC[C:2]1=CC(=[O:1])C=CC1=O.[NH3:3]
product: NC[C:2]1([NH2:3])C=C([OH:1])C=CC1=O
bonds: broken N3–H4; formed O1–H4, C2–N3
barrier: 62.7 ± 0.9 kcal/mol

reactant: NCC1=[CH:2]C(=O)C=CC1=[O:1].[NH3:3]
product: NCC1=C([OH:1])C=CC(=O)[CH:2]1[NH2:3]
bonds: broken N3–H4; formed O1–H4, C2–N3
barrier: 67.8 ± 0.9 kcal/mol

reactant: C=C(C)[C@@H:1](C)[P:2]1[C@@H](C)O[C@H:3]1[Cl:4]
product: C=C(C)[C@@H:1](C)[C@H:3]1O[C@H](C)[P:2]1[Cl:4]
bonds: broken C1–P2, C3–Cl4; formed C1–C3, P2–Cl4
barrier: 46.5 ± 0.8 kcal/mol

reactant: C=C(C)[C@@H](C)[P:1]1[C@@H:2](C)[O:3][C@H:4]1Cl
product: C=C(C)C(C)/[P:1]=[CH:2]/C.Cl[CH:4]=[O:3]
bonds: broken P1–C4, C2–O3
barrier: 53.2 ± 0.8 kcal/mol

reactant: C=C(C)[C@@H](C)[P:1]1[C@@H:2](C)[O:3][C@H:4]1Cl
product: C=C(C)C(C)/[P:1]=[CH:4]/Cl.C[CH:2]=[O:3]
bonds: broken P1–C2, O3–C4
barrier: 60.1 ± 0.8 kcal/mol